Isomers, calculated energies in kcal/mol (electronic energies, gas phase; best shapes found; from a machine-learned potential)

isomer,energy
F[C@@H]1C=C[C@H](Cl)N1,0
N/C(F)=C/C=C/Cl,10 ± 1
N=C(/C=C/Cl)CF,15 ± 1
F[C@H]1N[C@H]1/C=C/Cl,31 ± 1
F/C=[NH+]/[CH-]/C=C/Cl,51 ± 1
F/C=[NH+]\[CH-]/C=C/Cl,51 ± 1

isomer,energy
CCC(CC)OC=O,0
CC[C@H]1CC[C@H](O)O1,5 ± 1
CCC(O)CCC=O,12 ± 1

isomer,energy
CC1=C[C@@H](N=C=O)[C@H](C)O1,0
C[C@H]1C=C[C@](C)(N=C=O)O1,1 ± 1
C[C@H]1C=C[C@](C)(OC#N)O1,20 ± 1

isomer,energy
CC1C(=N)N=C1[C]N(C)N,0
CC1N=C1NC#CN(C)N,23 ± 1
CC1N/C1=N/C#CN(C)N,25 ± 1
CC1N/C1=N/C=[C-]/[N+](C)=N,33 ± 1
C/C=C(/[NH-])N=C=C=[N+](C)N,34 ± 2

isomer,energy
CS[C@@]1(F)N=CC[C@@H]1Cl,0
CS[C@]1(Cl)N=CC[C@@H]1F,3 ± 1
[C-]#[N+][C@H](C)[C@@](F)(Cl)SC,21 ± 1
C=C/N=C/C(F)(Cl)SC,24 ± 1
CS[C@](F)(Cl)[C@H]1CC=N1,27 ± 1

isomer,energy
O=C(/C=C(\O)CF)C[N+](=O)[O-],0
O=NOCC(=O)/C=C(\O)CF,0
O=C(/C=C(\O)CF)/C=[N+](/[O-])O,3 ± 1
C=[N+]([O-])OC(=O)/C=C(\O)CF,10 ± 1

isomer,energy
C/N=C1/C[SiH](C)CN1C=O,0
C=NC(=C)N1CO[SiH](C)C1,7 ± 1
C=NC(=C)N(C=O)C[SiH2]C,29 ± 1

isomer,energy
O=C(/C=C\O)Cc1cccs1,0
O=C/C=C(\O)Cc1cccs1,0
O=C[C@H]1C(=O)C[C@@H]2SC=C[C@@H]12,17 ± 1
O=C1[C@H](CO)[C@@H]1c1cccs1,37 ± 1

isomer,energy
NC1CSC(=O)C1,0
CC(=O)SCC=N,14 ± 1
CSC(=O)CC=N,15 ± 1
NC1C=C(O)SC1,20 ± 1
NC(C=C=O)CS,30 ± 1
NC(C=S)CC=O,31 ± 1
O[C@]12C[C@H](CS1)N2,31 ± 1
C=C(O)SCC=N,32 ± 1

isomer,energy
OCC1=CCC=C1,0
OCC1C=CC=C1,2 ± 1
O/C=C/C1C=CC1,27 ± 1
OC/C=C1\C=CC1,29 ± 1
OC[C@@H]1[C@H]2C=C[C@H]21,48 ± 1